Calculated relative energies of isomers, kcal/mol (electronic energies, gas phase; best shapes found)

isomer,energy
BC(CS(C)=O)N(C)C,0
[BH3-]C(C=[N+](C)C)S(C)=O,5 ± 1
[BH3-]C(/C=N\C)[S+](C)OC,23 ± 1

isomer,energy
C=CN=C=C(Br)CO,0
OC/C=C/N=C=CBr,2 ± 1
BrC1=C=NCCCO1,13 ± 1
OCC/C=N\C#CBr,14 ± 1
BrC#CNC1CCO1,23 ± 1
BrC1=[C-][NH+]=CCCO1,28 ± 1

isomer,energy
CC1(S)N=C(N)CNO1,0
CC(=S)/N=C(/N)CNO,5 ± 1
CC1(S)NC(=N)CNO1,6 ± 1
CC1([S-])NC(=[NH2+])CNO1,19 ± 1

isomer,energy
NC(=S)/C(F)=C/Br,0
NC(=S)/C(Br)=C/F,1 ± 1
NC1=C(Br)C1(F)S,41 ± 1
NC1(S)C(F)=C1Br,57 ± 1

isomer,energy
CN/N=C\N=C1\CCC(N)O1,0
C/N=N\C=N/[C@H]1CC[C@@H](N)O1,26 ± 1
C/N=N\C=N/C(O)CCC=N,37 ± 1
CN1/N=C\N=C\CCC(N)O1,49 ± 1

isomer,energy
CC1=CSCC(N)C1=O,0
C=C(N)/C(O)=C(\C)C=S,19 ± 1
C=C(N)C(=O)/C(C)=C\S,20 ± 1

isomer,energy
C/C=C(\N)C1=NOP1,0
CC1=C(N)/C(=N/O)P1,1 ± 1
CC1P/C(=N/O)C1=N,4 ± 1
CC1PC(N=O)=C1N,10 ± 1
C[C@H]1P2/C(=N\O)[C@@]12N,11 ± 1
C[C@H]1P=C(N=O)[C@H]1N,24 ± 2
C/C=C(\N)C(=P)N=O,24 ± 2

isomer,energy
Cc1nc(P)co1,0
CC1=NC(=P)CO1,8 ± 1
C=C1N=C(P)CO1,20 ± 1
C/C=N/C(=P)C=O,25 ± 1
CC#[N+]/C(P)=C\[O-],45 ± 1

isomer,energy
C#C/C(=C/O)N(C)O,0
C#CC(C=O)N(C)O,0
C#C[C@H]1[C@@H](O)ON1C,7 ± 1

isomer,energy
NCC(F)OC=O,0
N/C=C/C(O)OF,89 ± 1
NC[C@H]1O[C@H]1OF,110 ± 1